Easiest reactions found, calculated (electronic energies, gas phase; relative to separate molecules; ±0.8 kcal/mol)

reaction, barrier, reaction energy (kcal/mol)
NC(=O)/N=C/F.NSC1=NCC1>>NSC1=[N+](C(F)/N=C(/N)[O-])CC1,6.4,-1.2
NC(=O)/N=C/F.NSC1=NCC1>>NSC1=CCN1C(N)(O)/N=C/F,48.1,14.2
NC(=O)/N=C/F.NSC1=NCC1>>NSC1=NC[C@H]1[C@@H](F)/N=C(/N)O,51.0,-11.3
NC(=O)/N=C/F.NSC1=NCC1>>NS[C@]1(O[C@H](N)/N=C/F)CC=N1,62.0,16.2